Easiest reactions found, calculated (electronic energies, gas phase; products apart; closed-shell steps only; machine-learned potential)

{"reactant": "CC/C(=C(/C)N)N(C=N)CC", "reactions_kcal_mol": [{"product": "C.C=C(C(C)=N)N(C=N)CC", "barrier": 71.4, "reaction_energy": 17.0, "error": 0.8, "type": "loss of methane"}, {"product": "[CH2-]/C([NH3+])=C(/CC)N(C=N)CC", "barrier": 78.5, "reaction_energy": 65.8, "error": 0.8, "type": "[1,3] hydrogen shift"}, {"product": "C.CCC(=C=N)N(C=N)CC", "barrier": 109.6, "reaction_energy": 31.1, "error": 2.1, "type": "loss of methane"}]}